Loss of isocyanic acid: 6 computed examples (gas phase, no zero-point energy; products apart; closed-shell steps only; ±0.9 kcal/mol)

(barrier, reaction energy; kcal/mol)
NC(=O)CC(=O)OC(=O)CCF → C=C(O)OC(=O)CCF.N=C=O: 50.7, +32.4
C[C@@H](CN)[C@H](C)OC#N → C=CC(C)CN.N=C=O: 34.6, -3.2
CC/C(N=C=O)=C(\C)N → CC=C=C(C)N.N=C=O: 78.8, +35.6
NC(=O)CC(=O)OC(=O)Cc1ccccc1 → CC(=O)OC(=O)Cc1ccccc1.N=C=O: 85.1, +14.4
NC(=O)CC(=O)OC(=O)CCCO → CC(=O)OC(=O)CCCO.N=C=O: 87.2, +14.4
C=CCCC(=O)OC(=O)CC(N)=O → C=CCCC(=O)OC(C)=O.N=C=O: 83.9, +14.7